Isomers by computed energy, eV (gas phase, electronic energies; best shapes found; ±0.02 eV)

C=C/C=N/OC(=O)CSC  0.00
CSCC12OCC=CN1O2  1.00
C=C/C=N/O/C(O)=C\SC  1.06

---

CC(=O)O/C=N/P(C)C  0.00
CC(=O)O/N=C/P(C)C  1.66
C=C(O)O/N=C/P(C)C  2.63

---

C=N/C(=C/O)C(C)=O  0.00
C=N/C(=C\O)C(C)=O  0.06
C/N=C(\C=O)C(C)=O  0.23
CC(=O)C1=NCC1O  0.64
C=C(O)C1=NCC1O  1.11
CC(O)=C=NCC=O  1.20
C[C@@]1(O)O[C@H]2CN=C21  2.69

---

S=C1CCNCC1  0.00
CCC1=CCNS1  0.40
C1CC2(CC2)SN1  0.89
CCC1=S=NCC1  1.24
C=NSC1(C)CC1  1.25
C=CC1(SN)CC1  1.28